[R]C1CSCS1: computed barriers for 10 substituents R (electronic energies, gas phase; products apart; closed-shell steps only; lowest routes found)

R = formyl: O=CC1CSCS1 → C1SS1.C=CC=O

R,barrier / kcal/mol,reaction energy / kcal/mol
ethynyl,60 ± 2,33 ± 1
formyl,65 ± 2,34 ± 1
chloro,69 ± 2,36 ± 1
trimethylsilyl,72 ± 2,38 ± 1
benzyl,73 ± 2,38 ± 1
methyl,74 ± 2,37 ± 1
2-hydroxyethyl,74 ± 2,37 ± 1
vinyl,75 ± 2,33 ± 1
chloromethyl,77 ± 2,39 ± 1
4-methoxyphenyl,78 ± 2,34 ± 1